Ring opening, calculated (gas phase, electronic energies; from a machine-learned potential)

barrier, reaction energy in kJ/mol
FC1=NC2CSC2=C=N1 → FC1=N/C#CSC/C=N\1: 38 ± 3, -28 ± 3
COC1(F)NS1 → CO/C(F)=[NH+]\[S-]: 67 ± 2, 7 ± 2
CC1=C2C=CN(C)C2(C)C1 → C=C(C)c1ccn(C)c1C: 70 ± 3, -179 ± 3
COC1(F)NS1 → CO/C(F)=[NH+]/[S-]: 88 ± 2, 16 ± 2
CC1=C(O)SC1 → C=C(C)C(O)=S: 102 ± 2, -66 ± 2
C=C1CC12C(C#CC)=CN2C → C=C1C/C1=C(C#CC)\C=N\C: 126 ± 3, -47 ± 3
C[C@H]1C=N[C@]1(C)Cl → C/C=C/N=C(\C)Cl: 136 ± 2, -31 ± 2
BC1=CCC1(O)ON → B/C(C=C)=C(/O)ON: 139 ± 3, -50 ± 2
CC1=C(CN)NC1(C)C → CC(C)=C(C)C(=N)CN: 140 ± 3, -55 ± 3
O[C@H]1S[C@@]12CSCS2 → OC([S-])C1=[S+]CSC1: 163 ± 9, 156 ± 9